Lowest calculated barriers found (electronic energies, gas phase; reactants and products apart)

reaction, barrier, reaction energy (kcal/mol)
C=C(OC)C(C)(C#CC)OC>>C=O.CC#C/C(C)=C(\C)OC  48.0 ± 0.4  +6.9 ± 0.5
C=C(OC)C(C)(C#CC)OC>>C=O.CC#C/C(C)=C(/C)OC  51.9 ± 0.5  +9.7 ± 0.5
C=C(OC)C(C)(C#CC)OC>>C=C(OC)C1(OC)C/C1=C/C  114.9 ± 0.5  +6.5 ± 0.4
F/C(Br)=C\C=S.N[SiH2]CF>>N[Si@H](CF)S/C=C\[C@H](F)Br  23.9 ± 0.7  -47.8 ± 0.7
F/C(Br)=C\C=S.N[SiH2]CF>>N[Si@H](CF)[C@@](F)(Br)/C=C\S  27.6 ± 0.7  -28.0 ± 0.7
F/C(Br)=C\C=S.N[SiH2]CF>>N[SiH2][C@H](F)[C@](F)(Br)/C=C\S  43.2 ± 0.7  -23.9 ± 0.7
F/C(Br)=C\C=S.N[SiH2]CF>>N[SiH2][C@H](F)S/C=C\[C@H](F)Br  49.0 ± 2.1  -24.3 ± 0.7
F/C(Br)=C\C=S.N[SiH2]CF>>N[SiH2][C@H](F)[C@@](F)(Br)/C=C\S  52.6 ± 0.8  -23.8 ± 0.7
F/C(Br)=C\C=S.N[SiH2]CF>>N[SiH2]S/C=C\C(F)(Br)CF  53.0 ± 0.7  -43.8 ± 0.7
C=C(Br)C(O)(O)OC>>C=C(Br)C(=O)OC.O  38.2 ± 0.6  -3.8 ± 0.6
C=C(Br)C(O)(O)OC>>C=C(Br)C(=O)O.CO  39.2 ± 0.6  +1.1 ± 0.6
C=C(Br)C(O)(O)OC>>C=O.CC(Br)=C(O)O  47.2 ± 0.6  +13.6 ± 0.6
C=C(Br)C(O)(O)OC>>C=CBr.COC(=O)O  63.4 ± 0.6  -6.4 ± 0.6
C=C(Br)C(O)(O)OC>>Br.C=C(O)C(=O)OC  65.5 ± 0.6  -6.8 ± 0.6
C=C(Br)C(O)(O)OC>>CO[C@]1(O)O[C@]1(C)Br  67.0 ± 0.6  +11.3 ± 0.6
O=C1CC=NC12CCO2>>C=C1N=CCC1=O.C=O  49.2 ± 2.1  +8.7 ± 0.6
O=C1CC=NC12CCO2>>O=C1C=CN=C1CCO  54.0 ± 0.6  -8.2 ± 0.6
O=C1CC=NC12CCO2>>C=C.O=C1CC=NC1=O  58.7 ± 0.6  +7.9 ± 0.6
O=C1CC=NC12CCO2>>CCOC1=NC=CC1=O  63.4 ± 0.6  -7.5 ± 0.7
C=C(C)C(Cl)NC>>C=C(C)/C=N/C.Cl  20.4 ± 0.5  +11.5 ± 0.5
C=C(C)C(Cl)NC>>C=C(C)C=N.CCl  80.2 ± 0.5  +14.0 ± 0.5
C=C[C@H](Cl)[C@H](C)C(C)C>>C=C/C=C(\C)C(C)C.Cl  52.3 ± 0.7  +12.9 ± 0.6
C=C[C@H](Cl)[C@H](C)C(C)C>>C/C=C\Cl.C=CC(C)C  60.7 ± 0.6  +23.4 ± 0.6
C=C[C@H](Cl)[C@H](C)C(C)C>>C/C=C/Cl.C=CC(C)C  62.6 ± 0.6  +23.9 ± 0.6
C=C[C@H](Cl)[C@H](C)C(C)C>>C=C=CC(C)C(C)C.Cl  64.8 ± 0.7  +28.6 ± 0.6
C=C[C@H](Cl)[C@H](C)C(C)C>>C=CC(C)C.C=CCCl  108.1 ± 0.7  +25.7 ± 0.6
CC=C=C(C)NC#CC=O>>CC#CC(C)C(=C=N)C=O  24.9 ± 0.7  -21.6 ± 0.7
CC=C=C(C)NC#CC=O>>CC=C=C(C)N=C=C=CO  46.5 ± 0.7  +4.8 ± 0.7
CC=C=C(C)NC#CC=O>>CCC1=C(C)N1C#CC=O  61.5 ± 0.7  +33.9 ± 0.7
CC=C=C(C)NC#CC=O>>C/C=C1\C(C=O)=CN=C1C  70.3 ± 0.7  -62.6 ± 0.7
C[C@H](O)N(N)[C@H](C)S>>CC(O)[NH+](N)C(C)[S-]  31.1 ± 0.6  +14.1 ± 0.6
C[C@H](O)N(N)[C@H](C)S>>C[C-](S)N([NH3+])C(C)O  62.3 ± 0.6  +58.0 ± 0.6
C[C@H](O)N(N)[C@H](C)S>>C=CS.CC(O)NN  70.0 ± 0.6  +21.7 ± 0.6
C[C@H](O)N(N)[C@H](C)S>>CC(S)NN.CC=O  74.6 ± 0.6  +15.9 ± 0.6